Calculated barriers for different R in [R]NC(=O)NCC#N (gas phase, electronic energies; products apart; lowest routes found; machine-learned potential, ±3 kJ/mol)

R = methylthio: CSNC(=O)NCC#N → CSN=C=O.N#CCN

barrier, reaction energy (kJ/mol)
ethyl: 212, +96
methylthio: 221, +116
isopropyl: 212, +95
methoxymethyl: 220, +100
H: 216, +90
methyl: 211, +97